Loss of formaldehyde: 20 computed examples (electronic energies, gas phase; products apart, ions in contact; closed-shell steps only; from a machine-learned potential)

(barrier, reaction energy; kcal/mol)
COC(SC)C(C)=O | C=O.CS/C=C(/C)O | 62.7 ± 0.6 | 15.1 ± 0.6
CNN(C)C#CCO | C#CN(C)NC.C=O | 63.5 ± 0.6 | 20.4 ± 0.6
O=C1CC(=O)N(CO)C(=O)N1 | C=O.O=C1CC(O)=NC(=O)N1 | 32.6 ± 0.8 | 32.9 ± 0.8
C/C=C(\CC)CNCO | C/C=C(\CC)CN.C=O | 42.2 ± 0.6 | 18.2 ± 0.6
COC(=S)C(O)C(C)=O | C=O.CC(=O)C(O)C=S | 80.4 ± 0.6 | 26.4 ± 0.6
C=CC([O-])(C=C)CO | C=C/C([O-])=C\C.C=O | 30.5 ± 0.4 | -1.0 ± 0.3
C=C(C#CC)C(C)OC | C=O.CC#C/C(C)=C/C | 49.9 ± 0.4 | 10.0 ± 0.4
C#CC(S)(CO)ON=C | C=C=C(S)ON=C.C=O | 49.1 ± 0.6 | 21.6 ± 0.6
CC(O)CON=O | C=O.CC(O)N=O | 62.6 ± 0.5 | 11.9 ± 0.5
C[C@@H]1CP(CO)[C@@H](C)S1 | C=O.C[C@@H]1CP[C@@H](C)S1 | 54.0 ± 0.6 | 20.4 ± 0.6
O=NOCC(O)CCO | C=O.CC(O)CON=O | 95.0 ± 0.6 | 17.6 ± 0.6
NC(=C=C1CC1)CCO | C=O.CC(N)=C=C1CC1 | 91.8 ± 0.6 | 19.6 ± 0.6
CC(C)B(N)C(S)(Cl)CO | C=O.CC(C)B(N)C(S)Cl | 93.6 ± 0.7 | 23.3 ± 0.7
CN[C@@H](CO)[C@@]1(C)CCO1 | C=O.CNCC1(C)CCO1 | 97.5 ± 0.7 | 19.6 ± 0.7
CON1C=CCC1 | C1=NCCC1.C=O | 30.6 ± 0.6 | -25.7 ± 0.5
CCC(C)/N=C/PCO | C=O.CCC(C)/N=C/P | 61.7 ± 0.6 | 24.2 ± 0.6
NC/C(=C\O)CO | C=O.NC/C=C\O | 86.7 ± 0.5 | 21.0 ± 0.5
CC(CO)(ON)[SiH2]O | C=O.CC(ON)[SiH2]O | 100.4 ± 0.6 | 22.2 ± 0.6
COC1(Cl)C=C(F)C1 | C=O.FC1C=C(Cl)C1 | 59.9 ± 0.6 | 14.3 ± 0.6
CCC(C)/N=C/PCO | C=O.CCC(C)NC=P | 24.5 ± 0.6 | 20.8 ± 0.6